Easiest reactions found, calculated (electronic energies, gas phase; products apart; from a machine-learned potential)

Start: CCC1=C(C)NC1CC

| product | barrier (kcal/mol) | reaction energy (kcal/mol) | kind |
|---|---|---|---|
| CC/C=C(\CC)C(C)=N | 29.9 ± 0.6 | -14.2 ± 0.6 | ring opening |
| C=C.CCC1=CNC1C | 63.4 ± 0.6 | +31.9 ± 0.6 | loss of ethylene |
| [CH2-]C1=C(CC)C(CC)[NH2+]1 | 77.6 ± 0.6 | +49.6 ± 0.6 | [1,3] hydrogen shift |
| CC.CCC1=C(C)N=C1 | 91.3 ± 2.1 | +50.0 ± 0.6 | loss of ethane |